Calculated reactions, lowest barriers found (gas phase, electronic energies; products apart; machine-learned potential)

Reactions of NC(=C=O)OCC(N)Cl

| product | reaction energy (kcal/mol) | barrier (kcal/mol) | kind |
|---|---|---|---|
| Cl.N=CCOC(N)=C=O | 19.6 ± 0.6 | 30.6 ± 0.6 | loss of hydrogen chloride |
| C=CN.NC(=O)C(=O)Cl | -29.8 ± 0.6 | 35.2 ± 2.1 |  |
| NC#CO.NC(Cl)C=O | 31.2 ± 0.6 | 64.8 ± 0.6 |  |
| N=C=C=O.NC(Cl)CO | 26.2 ± 0.6 | 72.5 ± 0.6 |  |